Isomers by computed energy, kcal/mol (gas phase, electronic energies; best shapes found; ±0.6 kcal/mol)

isomer,energy
CCB1[C@H](C)C=C[C@H]1N,0.0
CCB/C(C)=C\C=C\N,7.2
CCB/C(C)=C\CC=N,13.1

---

isomer,energy
CC1CSC/C1=N\O,0.0
C[C@H]1CSC[C@@H]1N=O,17.7
CSCC(C)C#[N+][O-],29.1
C=C(NO)C(C)C=S,31.3
C=C(N=O)C(C)CS,33.9